Calculated relative energies of isomers, kcal/mol (gas phase, no zero-point energy; best shapes found; machine-learned potential, ±0.8 kcal/mol)

C/C(O)=C(/C(N)=O)C(C)(C)C < C/C(O)=C1/C(N)OCC1(C)C < C/C(O)=C(/C=N)C(C)(C)CO < C/C(O)=C(/CN)C(C)(C)C=O < C[C@@H](O)[C@@]12N[C@@H]1OCC2(C)C
0.0, 9.9, 20.2, 24.5, 31.5